Isomers by computed energy, kJ/mol (gas phase, electronic energies; best shapes found; ±3 kJ/mol)

| isomer | energy |
|---|---|
| CCC(=O)CCC(=O)C(N)=O | 0 |
| CCC(=O)NC(=O)C(=O)CC | 1 |
| CCC(=O)C/C=C(\O)C(N)=O | 26 |
| CCC(=O)CCC(=O)C(=N)O | 61 |
| CCC(=O)C/C=C(/[O-])C(=[NH2+])O | 136 |
| CCC(=O)CCC1(O)OC1=N | 186 |

| isomer | energy |
|---|---|
| CS/C=C1/CO1 | 0 |
| C=C([O-])/C=[S+]\C | 10 |
| CS[C]C1CO1 | 136 |

| isomer | energy |
|---|---|
| C/C=C1\C=C(Cl)C(OC)CC1 | 0 |
| C=CC1=C[C@H](Cl)[C@@H](OC)CC1 | 2 |
| CCC1=CC(Cl)=C(OC)CC1 | 6 |

| isomer | energy |
|---|---|
| N=CN1CC[C@H]2CC[C@@H]1C2 | 0 |
| N/C=N/CCC1CC=CC1 | 52 |
| C=C[C@H]1CC[C@@H](/N=C/N)C1 | 53 |